Calculated reactions, lowest barriers found (electronic energies, gas phase; reactants and products apart; from a machine-learned potential, ±0.7 kcal/mol)

reaction, barrier, reaction energy (kcal/mol)
O=C1OC(Cl)=CC(O)C1=O -> O=C(O)/C=C\C(=O)Cl.[C-]#[O+] | 47.4 | -17.3
O=C1OC(Cl)=CC(O)C1=O -> O=C/C=C(/Cl)OC=O.[C-]#[O+] | 64.2 | +6.0
O=C1OC(Cl)=CC(O)C1=O -> O=c1oc(Cl)cc(O)c1O | 76.5 | -21.3
O=C1OC(Cl)=CC(O)C1=O -> O=C=C1OC(Cl)(/C=C/O)O1 | 83.8 | +62.1
FC1=CCCC1.OCCC1=CO1 -> OCC[C@]1([C@]2(F)C=CCC2)CO1 | 22.3 | -75.3
CC(=S)CCC/N=C(\C)N -> C[C@H]1CCC=N[C@](C)(N)S1 | 43.2 | -0.2
CC(=S)CCC/N=C(\C)N -> CC(=N)NCCCC(C)=S | 48.8 | -0.5
CC(=S)CCC/N=C(\C)N -> C.CC(=S)CCCN=C=N | 96.8 | +21.4